Calculated reactions and barriers (gas phase, no zero-point energy; products apart)

CC1=C[C:1](Cl)(C#N)[CH2:2]1 → CC(/C=[C:1](/Cl)C#N)=[CH2:2] (ring opening): broken C1-C2; reaction energy -32 ± 2 kJ/mol; barrier 138 ± 2 kJ/mol

N#C[C:2]1([Cl:3])C=C([CH3:1])C1 → N#C[C:2]1=CC(=[CH2:1])C1.[ClH:3] (loss of hydrogen chloride): broken C1-H4, C2-Cl3; formed Cl3-H4; reaction energy 66 ± 2 kJ/mol; barrier 210 ± 2 kJ/mol

CC1=C[C:1](C#N)([Cl:2])[CH2:3]1 → CC1=C[C:1](C#N)=[CH:3]1.[ClH:2] (loss of hydrogen chloride): broken C1-Cl2, C3-H4; formed Cl2-H4; reaction energy 198 ± 2 kJ/mol; barrier 256 ± 2 kJ/mol

N#[C:3][C:2]1(Cl)C=C([CH3:1])C1 → Cl[C:2]1=CC(=[CH2:1])C1.N#[CH:3] (loss of hydrogen cyanide): broken C1-H4, C2-C3; formed C3-H4; reaction energy 116 ± 2 kJ/mol; barrier 333 ± 2 kJ/mol

CC1=C[C:1](Cl)([C:2]#N)[CH2:3]1 → CC1=C[C:1](Cl)=[CH:3]1.N#[CH:2] (loss of hydrogen cyanide): broken C1-C2, C3-H4; formed C2-H4; reaction energy 255 ± 2 kJ/mol; barrier 378 ± 2 kJ/mol


C/C([CH2:1][PH:2][NH2:3])=[C:4](/Br)CCl → CC(=[CH2:1])[CH:4](Br)CCl.[PH:2]=[NH:3] (fragmentation): broken C1-P2, N3-H5; formed C4-H5; reaction energy 139 ± 3 kJ/mol; barrier 156 ± 3 kJ/mol

C/C(=C(/Br)[CH2:3][Cl:4])[CH2:1][PH:2]N → CC(C(Br)=[CH2:3])=[CH2:1].N[PH:2][Cl:4] (fragmentation): broken C1-P2, C3-Cl4; formed P2-Cl4; reaction energy 15 ± 3 kJ/mol; barrier 173 ± 3 kJ/mol

NPC/C(=C(\Br)[CH2:2][Cl:3])[CH3:1] → NPCC(C(Br)=[CH2:2])=[CH2:1].[ClH:3] (loss of hydrogen chloride): broken C1-H4, C2-Cl3; formed Cl3-H4; reaction energy 83 ± 3 kJ/mol; barrier 193 ± 3 kJ/mol

C/C(=C(/Br)CCl)[CH2:1][PH:2][NH2:3] → C/C(=C(/Br)CCl)[CH:1]=[PH:2].[NH3:3] (loss of ammonia): broken C1-H4, P2-N3; formed N3-H4; reaction energy 112 ± 3 kJ/mol; barrier 241 ± 3 kJ/mol

C/C(CPN)=[C:1](/[Br:2])[CH2:3]Cl → CC(CPN)=[C:1]=[CH:3]Cl.[BrH:2] (loss of hydrogen bromide): broken C1-Br2, C3-H4; formed Br2-H4; reaction energy 146 ± 3 kJ/mol; barrier 295 ± 3 kJ/mol


N[CH:3]([O:2]C(OC#C[SiH3])=[CH2:1])[OH:4] → N[CH:3]=[O:4].[SiH3]C#COC([CH3:1])=[O:2] (fragmentation): broken O2-C3, O4-H5; formed C1-H5; reaction energy -110 ± 3 kJ/mol; barrier 46 ± 3 kJ/mol

C=C(OC#C[SiH3])[O:1][CH:2](N)[OH:3] → C=C(OC#C[SiH3])[OH:1].N[CH:2]=[O:3] (fragmentation): broken O1-C2, O3-H4; formed O1-H4; reaction energy -4 ± 3 kJ/mol; barrier 69 ± 3 kJ/mol

O[CH:3]([O:2]C(OC#C[SiH3])=[CH2:1])[NH2:4] → O[CH:3]=[NH:4].[SiH3]C#COC([CH3:1])=[O:2] (fragmentation): broken O2-C3, N4-H5; formed C1-H5; reaction energy -65 ± 3 kJ/mol; barrier 75 ± 3 kJ/mol

C=C(OC#C[SiH3])O[CH:1]([NH2:2])[OH:3] → C=C(OC#C[SiH3])O[CH:1]=[NH:2].[OH2:3] (loss of water): broken C1-O3, N2-H4; formed O3-H4; reaction energy 63 ± 3 kJ/mol; barrier 247 ± 3 kJ/mol


S=C[C:1]12ONC=C1[CH2:2]2 → [S-]/C=[c:1]1\o[nH+]cc1=[CH2:2] (ring opening): broken C1-C2; reaction energy -125 ± 9 kJ/mol; barrier 37 ± 2 kJ/mol

C1=[C:3]2CC2([CH:2]=[S:1])O[NH:4]1 → C1=[N:4]O[C@@]23C[C@@:3]12[C@H:2]3[SH:1] (rearrangement): broken N4-H5; formed S1-H5, C2-C3; reaction energy -86 ± 2 kJ/mol; barrier 77 ± 2 kJ/mol

S=[CH:1][C:2]12C[C:3]1=C[NH:4][O:5]2 → S=[C:1]1[C:2](=[O:5])C[CH:3]1C=[NH:4] (rearrangement): broken C1-H6, C2-C3, N4-O5; formed C1-C3, C3-H6; reaction energy -345 ± 2 kJ/mol; barrier 175 ± 3 kJ/mol